Loss of acetone, calculated (electronic energies, gas phase; products apart; closed-shell steps only; machine-learned potential, ±0.6 kcal/mol)

(barrier, reaction energy; kcal/mol)
CC(C)(O)OC(F)Cl | CC(C)=O.OC(F)Cl | 43.0 | +8.1
CC(=O)OCP(C)C | CC(C)=O.CP1CO1 | 107.6 | +31.4
CC(C)(O)N1C=CCCC1 | C1=NCCCC1.CC(C)=O | 45.9 | +7.7
CC(C)(O)N1C=CCCC1 | C1=CNCCC1.CC(C)=O | 41.7 | +9.2
CC(=O)OC[Si](C)(C)C | CC(C)=O.C[Si]1(C)CO1 | 88.7 | +29.4
CC(C)(O)/N=C(\N)NO | CC(C)=O.N=C(N)NO | 56.8 | +11.4